[4+2] cycloaddition, calculated barrier and reaction energy (gas phase, no zero-point energy; relative to separate molecules; closed-shell steps only; ±0.8 kcal/mol)

barrier, reaction energy in kcal/mol
C=C(Br)C#CS.ClC1C=CCO1 → SC1=C=C(Br)C[C@H]2[C@@H]1CO[C@@H]2Cl: 24.6, -25.5
C=C(O)/N=C/Cl.CCC1C=CO1 → CC[C@@H]1O[C@H]2[C@@H]1CC(O)=N[C@@H]2Cl: 32.0, -61.8
N#C/C=C\O.O=C=C(Br)CO → O=C1N=C=C[C@@H](O)[C@]1(Br)CO: 42.5, 8.7
O=C1CC=CC1.O=NC#CCF → O=C1C[C@@H]2C(CF)=C=NO[C@@H]2C1: 19.8, -33.7
C=C=C(C)N=C.FC1=NCC1S → C=C1C(C)=NC[C@@]2(F)[C@H](S)CN12: 17.1, -62.2
C=C1CC12NO2.CC1=NC(=O)C1=S → C[C@@]12C[C@]3(C[C@]34NO4)OC(=N1)C2=S: 43.0, 23.2
CC#C/N=C/P.CC#CCSN → CC1=C=NC(P)C(CSN)=C1C: 30.3, -37.1
C=NC(=S)C#N.CC(=O)N1NO1 → CC1(N2NO2)CN=C(C#N)SO1: 28.5, -14.0
C=C(C)SCS.O=NC=C=CF → CC1(SCS)CON=C/C1=C\F: 18.6, -69.5
C=C=CC#CS.S=CC1CNO1 → C=C1C=C=C(S)S[C@@H]1[C@H]1CNO1: 11.8, -41.6